Easiest reactions found, calculated (electronic energies, gas phase; relative to separate molecules; products apart, ions in contact; closed-shell steps only)

**O=C1CC=C2C[C@H](F)[C@H]1O2**
* F.O=C1CC=C2C=CC1O2, barrier 73 ± 1 kcal/mol, ΔE = 26 ± 1 kcal/mol  (loss of hydrogen fluoride)
* O[C@]12C[C@H]1C1=C[C@H](F)[C@H]2O1, barrier 84 ± 1 kcal/mol, ΔE = 55 ± 1 kcal/mol

**C=C1CCC1[SiH2]NC**
* C=C1CCC1.CN=[SiH2], barrier 85 ± 1 kcal/mol, ΔE = 53 ± 1 kcal/mol
* C#CC(CC)[SiH2]NC, barrier 105 ± 1 kcal/mol, ΔE = 7 ± 1 kcal/mol

**C=C=C1OC1=S.CB1CN[SiH2]1**
* CB1CN[SiH2]/C(=C2\OC2=S)C1, barrier -3 ± 1 kcal/mol, ΔE = -80 ± 1 kcal/mol
* CB(C/C=C1/OC1=S)C[NH+]=[SiH-], barrier 24 ± 1 kcal/mol, ΔE = -45 ± 1 kcal/mol

**CC(=O)CC/[O+]=C/C=O**
* CC1=[O+]CC1.O=CC=O, barrier 14 ± 1 kcal/mol, ΔE = -2 ± 1 kcal/mol

**C[C@H](O)C#C[C@](C)(S)/C=C/S**
* C[C@H](O)/C=C1/[C@H](C=S)[C@@]1(C)S, barrier 39 ± 1 kcal/mol, ΔE = -2 ± 1 kcal/mol
* C[C@H](O)C#C[C@]1(C)S[C@H]1CS, barrier 57 ± 1 kcal/mol, ΔE = -5 ± 1 kcal/mol
* C[C@H](O)C#C[C@](C)(S)CC=S, barrier 60 ± 1 kcal/mol, ΔE = -1 ± 1 kcal/mol  ([1,3] hydrogen shift)
* C#CC(C)(S)/C=C/S.CC=O, barrier 79 ± 1 kcal/mol, ΔE = 15 ± 1 kcal/mol  (loss of acetaldehyde)

**CC1(CS)CC=NC(=S)O1**
* C[C@]12CC=N[C@](S)(O1)SC2, barrier 37 ± 1 kcal/mol, ΔE = -5 ± 1 kcal/mol
* C[C@]12CS[C@H](C1)NC(=S)O2, barrier 39 ± 1 kcal/mol, ΔE = -24 ± 1 kcal/mol
* C/C(=C/S)C/C=N\C(=O)S, barrier 42 ± 1 kcal/mol, ΔE = 3 ± 1 kcal/mol
* C=CN=C=S.CC(=O)CS, barrier 47 ± 1 kcal/mol, ΔE = 14 ± 1 kcal/mol  (retro-[4+2] cycloaddition)
* CC12CCN=C(O1)SSC2, barrier 59 ± 1 kcal/mol, ΔE = 0 ± 1 kcal/mol
* CC1(CS)C=CN=C(S)O1, barrier 64 ± 1 kcal/mol, ΔE = 0 ± 1 kcal/mol  ([1,5] hydrogen shift)
* C=S.CC1CC=NC(=S)O1, barrier 84 ± 1 kcal/mol, ΔE = 30 ± 1 kcal/mol

**C=CC(=O)N1N[C@H](N)[C@H]1C**
* C=CC(=O)N(N)C(C)C=N, barrier 46 ± 2 kcal/mol, ΔE = -6 ± 1 kcal/mol
* C=C/C(O)=N/NC(N)C=C, barrier 53 ± 1 kcal/mol, ΔE = 3 ± 1 kcal/mol
* C=CC(=O)/N=C\C.N=CN, barrier 54 ± 2 kcal/mol, ΔE = -11 ± 1 kcal/mol  (retro-[2+2] cycloaddition)
* C=CC(=O)/N=C/C.N=CN, barrier 57 ± 2 kcal/mol, ΔE = -12 ± 1 kcal/mol  (retro-[2+2] cycloaddition)
* C=CC(=O)N1N=CC1C.N, barrier 58 ± 1 kcal/mol, ΔE = 14 ± 1 kcal/mol  (loss of ammonia)
* C/C=C(\[O-])[N+]1=N[C@H](N)[C@H]1C, barrier 62 ± 2 kcal/mol, ΔE = 32 ± 2 kcal/mol  ([1,5] hydrogen shift)
* C=CC=O.CC1=NNC1N, barrier 83 ± 1 kcal/mol, ΔE = 30 ± 1 kcal/mol

**CO/C(=C\N)C(O)F**
* CO/C(C=O)=C\N.F, barrier 33 ± 1 kcal/mol, ΔE = 4 ± 1 kcal/mol  (loss of hydrogen fluoride)
* CO/C=C\N.O=CF, barrier 63 ± 1 kcal/mol, ΔE = 11 ± 1 kcal/mol

**C[C@H](F)[C@@]1([SiH3])C[C@H]1C**
* C=C([C@@H](C)[SiH3])[C@H](C)F, barrier 58 ± 2 kcal/mol, ΔE = -5 ± 1 kcal/mol
* CC(C)=C([SiH3])C(C)F, barrier 67 ± 2 kcal/mol, ΔE = -7 ± 1 kcal/mol
* C=C(C)[C@H]([SiH3])[C@H](C)F, barrier 68 ± 2 kcal/mol, ΔE = -7 ± 1 kcal/mol
* CC/C=C(\[SiH3])C(C)F, barrier 69 ± 1 kcal/mol, ΔE = -6 ± 1 kcal/mol
* C/C(F)=C(/[SiH3])C(C)C, barrier 77 ± 2 kcal/mol, ΔE = -7 ± 1 kcal/mol
* CC(C)C(=[SiH2])C(C)F, barrier 80 ± 2 kcal/mol, ΔE = 14 ± 1 kcal/mol

**C[C@H](Cl)[C@@H]1CO[C@@](N)(S)C1**
* C[C@H](Cl)[C@H](CO)CC(N)=S, barrier 33 ± 1 kcal/mol, ΔE = -7 ± 1 kcal/mol
* C[C@H](Cl)[C@H](CO)CC(=N)S, barrier 61 ± 1 kcal/mol, ΔE = 6 ± 1 kcal/mol

**CC[C@H]1CC[C@@H](O)S1**
* CCC(S)CCC=O, barrier 47 ± 1 kcal/mol, ΔE = 11 ± 1 kcal/mol
* CCC(CC)SC=O, barrier 91 ± 1 kcal/mol, ΔE = 5 ± 1 kcal/mol

**O/C=C/NS.O=C=C1C2SN12**
* O=C[C@H](NS)/C(O)=C1\[C@H]2SN12, barrier 3 ± 1 kcal/mol, ΔE = -35 ± 1 kcal/mol  (addition)
* O=C[C@H](NS)C(=O)[C@@H]1[C@H]2SN21, barrier 11 ± 1 kcal/mol, ΔE = -56 ± 1 kcal/mol  (addition)